Isomers by computed energy, kcal/mol (gas phase, electronic energies; best shapes found; ±0.6 kcal/mol)

C#CC(C)(S)C(C)=O < C#C[C@]1(C)S[C@]1(C)O < C#CC(C)(S)C(=C)O
0.0, 6.0, 12.0

CC(=O)NNC(N)C(=O)O < CC1=NNC(N)C(O)(O)O1 < CC1(O)NNC(N)=C(O)O1
0.0, 10.1, 32.3